Ring closure (ring of 5): 6 computed examples (electronic energies, gas phase; closed-shell steps only)

reaction energy in kJ/mol
C=[O+]Cc1ccc(C)cc1 | CC1=CC2COCC2=C[CH+]1 | 16 ± 2
C#C/N=C(\N)[SiH3] | [SiH3]C1=N[C-]=C[NH2+]1 | 222 ± 2
CC#CNC(=N)O | Cc1[c-][nH+]c(O)[nH]1 | 54 ± 2
CC(=C=N)C(S)N=N | CC1=C([NH-])[NH+]=NC1S | 18 ± 9
C#CN(C=C)C(C)(C=O)OC | COC(C)(C=O)[N+]1=CCC=[C-]1 | 43 ± 3
C=C(N)C(=C)CNC | [CH2-]C1=C(N)C[NH+](C)C1 | 201 ± 2